Computed reactant, transition state and product (electronic energies, gas phase; ±0.4 kcal/mol)

S[C@@]12C[C@@H]1S2 → C=CC(=S)S

Start (Å)
S -0.760 -1.337 1.360
C -0.290 0.039 0.403
C -0.035 0.159 -1.080
C 1.058 0.346 -0.078
S 0.365 1.639 0.948
H -2.077 -1.099 1.363
H -0.417 1.025 -1.605
H -0.030 -0.782 -1.619
H 1.972 -0.192 0.096

Saddle point (Å), 31.9 kcal/mol above the start
S -0.870 -1.405 1.232
C -0.082 0.022 0.538
C 0.086 0.036 -1.119
C 1.165 -0.089 -0.213
S -0.010 1.572 1.239
H -2.086 -0.851 1.316
H -0.079 0.928 -1.712
H -0.424 -0.868 -1.420
H 2.088 0.455 -0.073

Product (Å), -31.4 kcal/mol from the start
S -1.311 -1.021 0.922
C -0.188 0.320 0.833
C 0.433 -0.398 -1.465
C 0.565 0.427 -0.420
S 0.023 1.396 2.042
H -1.760 -0.696 2.139
H 1.021 -0.252 -2.359
H -0.260 -1.227 -1.459
H 1.264 1.251 -0.447

Bond lengths, start to saddle to product (Å; atoms in order): C2–C3 1.51, 1.67, 2.49; C4–S5 1.79, 2.50, 2.70


CC1C=NCC1=S → CC1=C(S)CN=C1

Start (Å)
C 0.873 0.650 1.404
C -0.118 0.650 0.241
C -1.279 -0.291 0.424
N -1.443 -1.191 -0.463
C -0.401 -1.038 -1.478
C 0.473 0.120 -1.049
S 1.788 0.669 -1.808
H 1.229 -0.360 1.601
H 1.728 1.275 1.155
H 0.403 1.036 2.307
H -0.473 1.672 0.080
H -1.953 -0.229 1.273
H 0.176 -1.960 -1.568
H -0.852 -0.849 -2.454

Saddle point (Å), 45.4 kcal/mol above the start
C 0.851 0.858 1.492
C 0.069 0.142 0.466
C -1.212 -0.525 0.587
N -1.621 -1.118 -0.484
C -0.604 -0.909 -1.513
C 0.470 -0.007 -0.912
S 1.953 0.457 -1.646
H 1.622 0.186 1.881
H 1.387 1.692 1.035
H 0.235 1.207 2.316
H 0.026 1.079 -0.858
H -1.799 -0.543 1.497
H -0.166 -1.869 -1.784
H -1.059 -0.495 -2.412

Product (Å), -4.5 kcal/mol from the start
C 0.807 0.660 1.721
C 0.058 0.057 0.583
C -1.122 -0.807 0.693
N -1.606 -1.215 -0.428
C -0.743 -0.653 -1.460
C 0.289 0.166 -0.742
S 1.605 1.025 -1.494
H 1.444 -0.078 2.212
H 1.443 1.476 1.379
H 0.122 1.054 2.472
H 1.066 1.081 -2.716
H -1.583 -1.087 1.632
H -0.286 -1.464 -2.031
H -1.343 -0.060 -2.156

Bond lengths, start to saddle to product (Å; atoms in order): C2–H11 1.09, 1.62, 3.60; S7–H11 3.11, 2.17, 1.34